Calculated reactions (gas phase, no zero-point energy; products apart; closed-shell steps only)

C1CC(CC(C[OH:1])C[C:2]#[N:3])C1>>C1CC(CC2C[O:1][C:2](=[NH:3])C2)C1
broken O1–H4; formed O1–C2, N3–H4
activation energy 268 ± 3 kJ/mol; ΔE = -16 ± 3 kJ/mol

N#CCC(C[OH:1])C[CH:2]1CC[CH2:3]1>>N#CC[C@H]1C[O:1][C@@H:2](CC[CH3:3])C1
broken O1–H4, C2–C3; formed O1–C2, C3–H4
activation energy 375 ± 3 kJ/mol; ΔE = -65 ± 3 kJ/mol

N#C[CH2:3][CH:2](CO)[CH2:1]C1CCC1>>C1CC([CH3:1])C1.N#C/[CH:3]=[CH:2]/CO
broken C1–C2, C3–H4; formed C1–H4
activation energy 405 ± 9 kJ/mol; ΔE = 103 ± 3 kJ/mol

N#CC[CH:1](CC1CCC1)[CH2:2][OH:3]>>N#CC[CH2:1]CC1CCC1.[CH2:2]=[O:3]
broken C1–C2, O3–H4; formed C1–H4
activation energy 409 ± 3 kJ/mol; ΔE = 83 ± 3 kJ/mol